Calculated start, saddle point and product (gas phase, electronic energies; ±3 kJ/mol)

CC/C(N=N)=C(\CCl)OC → CC/C(=N/NC)C(=O)CCl ([1,5] shift of a group)

21
reactant, positions in Å
C 2.48 0.59 -1.01
C 1.28 1.43 -0.57
C -0.01 0.68 -0.67
N -0.51 0.65 -2.00
N -1.74 0.78 -2.22
C -0.57 -0.05 0.33
C 0.08 -0.22 1.65
Cl -0.90 0.53 2.96
O -1.79 -0.64 0.14
C -1.98 -1.92 0.72
H 2.32 0.21 -2.02
H 2.62 -0.26 -0.34
H 3.39 1.19 -1.01
H 1.43 1.81 0.44
H 1.20 2.30 -1.22
H -2.25 0.92 -1.33
H 0.18 -1.27 1.92
H 1.06 0.24 1.68
H -2.93 -2.28 0.34
H -1.19 -2.61 0.41
H -2.03 -1.86 1.81

21
transition state, 222 kJ/mol above the reactant
C 2.35 0.79 -0.65
C 1.12 1.58 -0.24
C -0.15 0.77 -0.32
N -0.56 0.48 -1.57
N -1.70 -0.07 -1.86
C -0.70 0.09 0.78
C 0.12 -0.12 2.04
Cl -0.21 1.20 3.20
O -1.83 -0.47 0.71
C -1.80 -2.14 -0.71
H 2.24 0.42 -1.67
H 2.51 -0.08 -0.00
H 3.24 1.41 -0.60
H 1.23 1.97 0.77
H 1.00 2.44 -0.90
H -2.36 0.10 -1.09
H -0.19 -1.04 2.51
H 1.19 -0.12 1.86
H -2.51 -2.21 -1.51
H -0.75 -2.21 -0.98
H -2.08 -2.56 0.24

21
product, -129 kJ/mol relative to the reactant
C 2.54 0.04 0.08
C 1.35 1.00 0.10
C 0.03 0.27 0.05
N -0.48 0.10 -1.15
N -1.59 -0.56 -1.33
C -0.62 -0.23 1.25
C -0.01 0.11 2.60
Cl -0.44 1.79 3.03
O -1.65 -0.90 1.24
C -2.12 -0.65 -2.67
H 2.53 -0.55 -0.84
H 2.52 -0.65 0.92
H 3.48 0.59 0.12
H 1.40 1.64 0.98
H 1.39 1.65 -0.77
H -2.06 -0.93 -0.51
H -0.45 -0.54 3.35
H 1.07 0.05 2.61
H -3.10 -0.17 -2.73
H -1.43 -0.14 -3.34
H -2.22 -1.69 -2.97

Changing bonds at start, saddle and product (Å; atoms numbered as listed): O9–C10 1.42, 2.20, 3.94; N5–C10 4.00, 2.38, 1.44


C[C@H]1CC[C@]1(O)/C(S)=N\O → CC1CC/C1=C(/S)N=O.O (loss of water)

21
reactant, positions in Å
C 1.46 -0.79 1.46
C 0.28 0.06 1.05
C 0.44 1.59 0.89
C -0.52 1.52 -0.31
C -0.19 0.01 -0.43
O 0.91 -0.09 -1.33
C -1.28 -0.93 -0.87
S -1.78 -2.32 0.09
N -1.85 -0.90 -2.03
O -1.35 0.04 -2.92
H 2.33 -0.58 0.83
H 1.24 -1.85 1.40
H 1.74 -0.57 2.49
H -0.58 -0.13 1.69
H 1.45 1.84 0.57
H 0.15 2.20 1.73
H -0.30 2.11 -1.19
H -1.56 1.66 -0.02
H 1.26 -0.99 -1.29
H -1.69 -1.74 1.29
H -0.43 0.23 -2.66

21
transition state, 168 kJ/mol above the reactant
C 1.44 -0.84 1.35
C 0.27 0.08 1.09
C 0.50 1.59 0.87
C -0.56 1.56 -0.26
C -0.45 0.04 -0.25
O 1.00 0.02 -1.54
C -1.33 -0.94 -0.76
S -1.76 -2.38 0.16
N -1.81 -0.86 -2.01
O -1.20 0.01 -2.75
H 2.24 -0.66 0.63
H 1.13 -1.89 1.30
H 1.84 -0.66 2.35
H -0.51 -0.08 1.84
H 1.49 1.79 0.48
H 0.30 2.25 1.72
H -0.35 2.08 -1.18
H -1.56 1.83 0.09
H 1.30 -0.89 -1.60
H -2.46 -1.79 1.13
H 0.22 0.10 -2.21

21
product, 86 kJ/mol relative to the reactant
C 1.35 -0.65 1.45
C 0.01 0.08 1.41
C 0.13 1.62 1.16
C -0.27 1.39 -0.32
C -0.66 -0.02 0.06
O 1.44 -0.23 -2.51
C -1.47 -0.95 -0.47
S -1.99 -2.43 0.32
N -2.14 -0.74 -1.71
O -1.54 -0.02 -2.50
H 1.95 -0.39 0.58
H 1.20 -1.73 1.44
H 1.90 -0.38 2.35
H -0.61 -0.21 2.26
H 1.11 2.04 1.34
H -0.62 2.18 1.72
H 0.58 1.41 -0.99
H -1.07 2.00 -0.74
H 1.75 -0.50 -3.37
H -1.77 -2.00 1.57
H 0.48 -0.14 -2.61

Changing bonds at start, saddle and product (Å; atoms numbered as listed): C5–O6 1.43, 1.94, 3.33; O10–H21 0.97, 1.52, 2.03; O6–H21 1.91, 1.04, 0.96


NSC1=CCOCC1N → N.NC1COC=CC1=S (loss of ammonia)

19
reactant, positions in Å
N 1.53 -1.00 2.37
S -0.05 -0.33 2.34
C -0.35 -0.18 0.60
C -0.51 -1.26 -0.16
C -0.64 -1.15 -1.65
O -0.29 0.12 -2.14
C -0.94 1.14 -1.39
C -0.37 1.21 0.02
N 0.94 1.85 -0.02
H 2.16 -0.38 2.86
H 1.52 -1.90 2.82
H -0.51 -2.26 0.27
H -1.67 -1.40 -1.95
H 0.02 -1.86 -2.14
H -2.02 0.93 -1.35
H -0.77 2.07 -1.91
H -1.03 1.84 0.62
H 1.31 1.90 0.92
H 1.57 1.26 -0.54

19
transition state, 264 kJ/mol above the reactant
N 1.49 -1.31 0.84
S 0.26 -0.64 2.04
C -0.87 0.01 0.95
C -1.11 -1.09 0.09
C -0.44 -1.15 -1.13
O -0.00 0.06 -1.69
C -0.80 1.16 -1.23
C -0.62 1.36 0.26
N 0.68 2.00 0.47
H 2.24 -0.66 0.67
H 1.86 -2.20 1.14
H -1.44 -2.04 0.51
H -0.62 -1.92 -1.87
H 0.63 -1.47 -0.24
H -1.85 0.95 -1.46
H -0.46 2.03 -1.78
H -1.38 2.07 0.60
H 0.93 1.95 1.45
H 1.39 1.48 -0.03

19
product, -50 kJ/mol relative to the reactant
N 2.35 0.23 2.38
S -0.91 -1.07 1.91
C -0.88 -0.62 0.34
C -1.14 -1.52 -0.75
C -1.16 -1.08 -2.03
O -1.07 0.20 -2.41
C -1.25 1.15 -1.35
C -0.47 0.78 -0.11
N 0.96 0.88 -0.37
H 2.78 -0.69 2.39
H 2.97 0.84 2.90
H -1.27 -2.58 -0.55
H -1.25 -1.75 -2.88
H 1.49 0.15 2.91
H -2.32 1.20 -1.14
H -0.89 2.10 -1.75
H -0.73 1.48 0.68
H 1.49 0.67 0.48
H 1.23 0.21 -1.08

Bond lengths, start to saddle to product (Å; atoms in order): N1–S2 1.71, 1.84, 3.54; C5–H14 1.09, 1.43, 5.74; N1–H14 4.83, 1.39, 1.01